Isomers by computed energy, kcal/mol (gas phase, electronic energies; best shapes found; ±0.5 kcal/mol)

C=C(O)C(=N)CC(C)C  0.0
C=C/C(CC(C)C)=N/O  34.0
C=C/C(CC(C)C)=[NH+]\[O-]  41.6
C=C=C(CC(C)C)NO  62.0

---

CC(CCl)OC=O  0.0
O=COCCCCl  1.7
ClC1COCOC1  16.6
ClCC1COCO1  19.4
COCC(=O)CCl  24.6
C=C(CCl)OCO  26.0
OCO/C=C/CCl  26.4
OCOC/C=C/Cl  29.7
OCOC/C=C\Cl  30.3
C=COCOCCl  36.4

---

CC[C@H](Cl)[C@H](N)Br  0.0
CCC(N)(Br)CCl  0.0
CC(Cl)(CN)CBr  2.2
CCC(Cl)(Br)CN  5.1

---

COCC(C)OC=O  0.0
COC1CCOCO1  9.8
COCC1COCO1  19.8
COC/C=C/OCO  27.9